Calculated reaction energies (gas phase, electronic energies; reactants and products apart; ±1 kcal/mol)

reactant: CNSC1(Cl)OCO1
product: C=O.CNSC(=O)Cl
reaction energy: -12.6 kcal/mol

reactant: CNSC1(Cl)OCO1
product: CNSC(=O)OCCl
reaction energy: -33.8 kcal/mol

reactant: CC(=O)C(N)F.O=Cn1ncnc1F
product: CC(=O)[C@@H](F)N[C@@H](O)n1ncnc1F
reaction energy: -9.8 kcal/mol

reactant: CC(=O)C(N)F.O=Cn1ncnc1F
product: C/C(OC1(F)NC=NN1C=O)=C(/N)F
reaction energy: +3.7 kcal/mol

reactant: CC(=O)C(N)F.O=Cn1ncnc1F
product: CC(=O)[C@@H](F)N[C@@]1(F)NC=NN1C=O
reaction energy: -10.7 kcal/mol